Computed reactions, easiest found (electronic energies, gas phase; products apart; closed-shell steps only)

reaction, barrier, reaction energy (kJ/mol)
C=CCCO[SiH2]C(C)C>>CC(C)[SiH]1CCCCO1,224 ± 3,-119 ± 3
C=CCCO[SiH2]C(C)C>>C=CC=C.CC(C)[SiH2]O,280 ± 3,+39 ± 3
C=CCCO[SiH2]C(C)C>>C=CCC.CC(C)[SiH]=O,369 ± 3,+94 ± 3
C=CCCO[SiH2]C(C)C>>C.C=CCCO/[SiH]=C/C,389 ± 9,+180 ± 3
[SiH3]OCC1CCC1>>C=C.C=CCO[SiH3],287 ± 9,+98 ± 2
[SiH3]OCC1CCC1>>C1C[C@H]2[SiH2]OC[C@@H]12.[H][H],294 ± 2,+49 ± 2
[SiH3]OCC1CCC1>>O=CC1CCC1.[SiH4],314 ± 2,+171 ± 2
[SiH3]OCC1CCC1>>[SiH3]OC1CCCC1,333 ± 2,-90 ± 2
[SiH3]OCC1CCC1>>C=CCCCO[SiH3],388 ± 2,-17 ± 2
C=C[SiH2]OC[SiH3]>>CC1[SiH2]CO[SiH2]1,209 ± 2,-103 ± 2
C=C[SiH2]OC[SiH3]>>C1C[SiH2]OC[SiH2]1,214 ± 2,-105 ± 2
C=C[SiH2]OC[SiH3]>>C=C[SiH2]O[SiH2]C,245 ± 2,-228 ± 2
C=C[SiH2]OC[SiH3]>>C=C[SiH]1OC[SiH2]1.[H][H],297 ± 2,+114 ± 2
FC(F)[SiH2]OCOc1ccccc1>>F.F/C=[SiH]/OCOc1ccccc1,361 ± 4,+180 ± 4
FC(F)[SiH2]OCOc1ccccc1>>O=CO[SiH2]C(F)F.c1ccccc1,403 ± 4,-29 ± 4
CC(C)[SiH2]OCCO>>CC(C)[SiH]1OCCO1.[H][H],176 ± 2,-52 ± 2
CC(C)[SiH2]OCCO>>C1CO[SiH2]O1.CCC,206 ± 2,-68 ± 2
CC(C)[SiH2]OCCO>>C=CO.CC(C)[SiH2]O,316 ± 2,+43 ± 2
CC(C)[SiH2]OCCO>>C=CO[SiH2]C(C)C.O,319 ± 2,+46 ± 2
CC(C)[SiH2]OCCO>>CC(C)[SiH3].O=CCO,330 ± 2,+183 ± 2
CC(C)[SiH2]OCCO>>CC(C)[SiH]=O.CCO,338 ± 2,+99 ± 2
CC(C)[SiH2]OCCO>>C=O.CO[SiH2]C(C)C,368 ± 3,+94 ± 2
CC(C)[SiH2]OCCO>>C.C=C[SiH2]OCCO,378 ± 9,+84 ± 2
CC(=O)NCO[SiH2]NC(C)=O>>CC(=N)O[SiH2]OCNC(C)=O,60 ± 3,+15 ± 3
CC(=O)NCO[SiH2]NC(C)=O>>CC(=O)NCO[SiH2]/N=C(\C)O,198 ± 3,+59 ± 3
CC(=O)NCO[SiH2]NC(C)=O>>C=NC(C)=O.CC(=O)N[SiH2]O,268 ± 3,+99 ± 3
CC(=O)NCO[SiH2]NC(C)=O>>C=C=O.CC(=O)N[SiH2]OCN,338 ± 3,+175 ± 3